Calculated reactions and barriers (gas phase, electronic energies; products apart; from a machine-learned potential, ±0.018 eV)

O=[C:1]1[N:2]=C=C[CH2:3][O:4]1>>C(C=[CH2:3])#[N:2].O=[C:1]=[O:4]
broken C1-N2, C3-O4
activation energy 0.47 eV, energy change -2.62 eV

O=[C:1]1N=C=[CH:2][CH2:3][O:4]1>>O=[C:1]=NC#[CH:2].[CH2:3]=[O:4]
broken C1-O4, C2-C3
activation energy 1.21 eV, energy change 0.42 eV

O=[C:1]1N=[C:2]=[CH:3][CH2:4][O:5]1>>O=[C:1]=N[C:2](=[CH2:3])[CH:4]=[O:5]
broken C1-O5, C3-C4, C4-H6; formed C2-C4, C3-H6
activation energy 3.00 eV, energy change -2.03 eV

* * *

C=C(CC)[C:3](C)([O:2]C=[CH2:1])[OH:4]>>C([CH3:1])=[O:2].C=C(CC)[C:3](C)=[O:4]
broken O2-C3, O4-H5; formed C1-H5
activation energy 1.29 eV, energy change -0.16 eV

CCC([C:3](C)(O)[O:2]C=[CH2:1])=[CH2:4]>>CC/C(=[C:3](/C)O)[CH2:4][CH2:1]C=[O:2]
broken O2-C3; formed C1-C4
activation energy 1.39 eV, energy change -0.56 eV

C=C[O:1][C:2](C)(C(=C)CC)[OH:3]>>C=C(CC)[C:2](C)=[O:3].C=C[OH:1]
broken O1-C2, O3-H4; formed O1-H4
activation energy 1.84 eV, energy change 0.24 eV

C=C(CC)[C:3](O)([O:2]C=[CH2:1])[CH3:4]>>C([CH3:1])=[O:2].C=C(CC)[C:3](O)=[CH2:4]
broken O2-C3, C4-H5; formed C1-H5
activation energy 2.00 eV, energy change 0.33 eV

C=[CH:1][O:2][C:3](C)(O)C(CC)=[CH2:4]>>C=[C:1]=[O:2].CC/C(=[C:3](\C)O)[CH3:4]
broken C1-H5, O2-C3; formed C4-H5
activation energy 2.02 eV, energy change 0.36 eV